Lowest calculated barriers found (gas phase, no zero-point energy; products apart, ions in contact; closed-shell steps only; from a machine-learned potential)

C=C(Cl)/N=C(/CC)N=O

| product | reaction energy (kcal/mol) | barrier (kcal/mol) | kind |
|---|---|---|---|
| CCC1=[N+]([O-])CC(Cl)=N1 | -30.3 ± 2.1 | 7.8 ± 2.1 | ring closure (ring of 5) |
| CCC1=NOCC(Cl)=N1 | -33.2 ± 2.1 | 9.2 ± 2.1 | ring closure (ring of 6) |
| C=C=N/C(CC)=N\OCl | 29.8 ± 2.1 | 45.2 ± 2.1 | [1,5] shift of a group |
| C=C(Cl)[N-]/C(=C/C)[NH+]=O | 24.5 ± 2.1 | 50.8 ± 2.1 | [1,3] hydrogen shift |
| C/C(Cl)=N\C1(N=O)CC1 | -1.5 ± 2.1 | 58.7 ± 2.1 |  |

C/C=C(\S)CCCS

| product | reaction energy (kcal/mol) | barrier (kcal/mol) | kind |
|---|---|---|---|
| C[C@H]1SCCC[C@@H]1S | -19.0 ± 0.6 | 59.1 ± 0.6 |  |
| CC=C=S.CCCS | 25.6 ± 0.6 | 76.7 ± 0.6 |  |
| C/C=C(\S)CC.C=S | 26.6 ± 0.6 | 83.8 ± 0.6 |  |

CC(C)(C)[NH2+]COC(F)(F)F

| product | reaction energy (kcal/mol) | barrier (kcal/mol) | kind |
|---|---|---|---|
| C=[NH+]C(C)(C)C.OC(F)(F)F | 1.4 ± 0.8 | 45.4 ± 0.8 |  |
| CC(C)(C)[NH2+]CF.O=C(F)F | -1.0 ± 0.8 | 85.1 ± 0.8 |  |

C=CSC(=O)Cl

| product | reaction energy (kcal/mol) | barrier (kcal/mol) | kind |
|---|---|---|---|
| C=COC(=S)Cl | 18.2 ± 0.4 | 61.3 ± 0.4 | [1,3] shift of a group |
| C#C.OC(=S)Cl | 47.0 ± 0.4 | 68.0 ± 0.4 | loss of acetylene |
| C=CSCl.[C-]#[O+] | 16.3 ± 0.4 | 68.5 ± 2.0 | loss of carbon monoxide |
| Cl[C@]12OC[C@H]1S2 | 37.1 ± 0.4 | 74.4 ± 0.5 |  |
| C=C=S.O[C]Cl | 76.4 ± 0.4 | 85.0 ± 0.4 |  |
| C#C.O=C(S)Cl | 38.9 ± 0.4 | 86.3 ± 0.4 | loss of acetylene |